Calculated reaction path (electronic energies, gas phase; machine-learned potential, ±0.6 kcal/mol)

OC(O)N1CNCCO1 → O.O=CN1CNCCO1 (loss of water)

19
reactant, positions in Å
O -0.978 -0.895 2.488
C -0.815 -1.331 1.179
O -0.239 -2.597 1.115
N 0.075 -0.380 0.547
C 0.311 -0.711 -0.856
N 1.226 0.281 -1.386
C 0.636 1.613 -1.330
C 0.229 1.870 0.106
O -0.667 0.855 0.534
H -1.699 -1.399 2.870
H -1.775 -1.404 0.657
H 0.585 -2.539 1.612
H -0.656 -0.729 -1.389
H 0.772 -1.693 -0.902
H 1.470 0.039 -2.336
H 1.374 2.349 -1.650
H -0.256 1.708 -1.965
H -0.324 2.802 0.204
H 1.103 1.878 0.759

19
transition state, 48.4 kcal/mol above the reactant
O -1.555 -0.943 2.279
C -1.082 -1.244 1.117
O -0.110 -2.466 1.676
N -0.123 -0.351 0.504
C 0.094 -0.657 -0.905
N 1.137 0.227 -1.383
C 0.707 1.618 -1.269
C 0.312 1.869 0.173
O -0.710 0.957 0.557
H -0.703 -1.928 2.534
H -1.716 -1.777 0.397
H 0.777 -2.074 1.671
H -0.856 -0.542 -1.453
H 0.429 -1.693 -0.974
H 1.357 0.003 -2.344
H 1.531 2.273 -1.550
H -0.157 1.844 -1.909
H -0.127 2.856 0.297
H 1.170 1.747 0.836

19
product, -7.0 kcal/mol relative to the reactant
O -0.141 -0.631 2.141
C -0.292 -0.984 0.992
O 0.816 -3.189 2.823
N -0.916 -0.258 0.020
C -0.602 -0.432 -1.375
N 0.566 0.377 -1.694
C 0.295 1.780 -1.388
C -0.086 1.881 0.074
O -1.237 1.059 0.331
H 0.548 -2.260 2.877
H 0.016 -1.971 0.621
H 1.483 -3.296 3.502
H -1.494 -0.144 -1.940
H -0.385 -1.484 -1.549
H 0.803 0.266 -2.671
H 1.193 2.367 -1.575
H -0.525 2.189 -1.993
H -0.397 2.888 0.339
H 0.731 1.560 0.720

Changing bonds at start, saddle and product (Å; atoms numbered as listed): O1–H10 0.96, 1.33, 1.92; C2–O3 1.39, 1.66, 3.07; O3–H10 2.58, 1.17, 0.97